Computed reactions, easiest found (gas phase, no zero-point energy; relative to separate molecules; ±1.7 kJ/mol)

{"reactant": "C1=CCC=C1.c1ccoc1", "reactions_kj_mol": [{"product": "C1=C[C@H]2[C@@H](O1)[C@@H]1C=C[C@H]2C1", "barrier": 105, "reaction_energy": -59, "type": "[4+2] cycloaddition"}, {"product": "C1=CC(C2C=COC2)C=C1", "barrier": 153, "reaction_energy": -24, "type": "addition"}, {"product": "C1=CC(c2ccoc2)CC1", "barrier": 197, "reaction_energy": -86, "type": "addition"}, {"product": "C1=CC(C2C=CCO2)=CC1", "barrier": 232, "reaction_energy": -18, "type": "addition"}]}